Isomers by computed energy, kcal/mol (gas phase, electronic energies; best shapes found; machine-learned potential, ±0.6 kcal/mol)

| isomer | energy |
|---|---|
| N/C=C(Br)\C=C\OCO | 0.0 |
| N=C/C(Br)=C\COCO | 3.1 |
| N[C@@H]1C(Br)=C[C@@H]1OCO | 6.5 |

| isomer | energy |
|---|---|
| C[C@@H]1CS[C@@H](O)[C@@H]1F | 0.0 |
| C[C@@H]1CS[C@@H](O)[C@H]1F | 0.7 |
| C[C@@H]1CS[C@H](O)[C@H]1F | 1.6 |
| CC(CS)/C(F)=C/O | 18.3 |
| C[C@@H]1C[C@]1(F)[C@H](O)S | 27.3 |

| isomer | energy |
|---|---|
| C/C=C(C(=O)CC)/C(C)=N/C | 0.0 |
| C=C(CN)/C(=C/C)C(=O)CC | 3.8 |
| C/C=C(\C(=O)CC)C1(C)CN1 | 12.8 |

| isomer | energy |
|---|---|
| COC(=O)CC(O)C(=O)O | 0.0 |
| CO[C@@]1(O)C[C@H](O)C(=O)O1 | 14.1 |
| CO[C@@]1(O)C[C@@H](O)C(=O)O1 | 14.6 |
| CO[C@@]1(O)C[C@H](C(=O)O)O1 | 25.9 |
| COC1(O)CC(O)=C(O)O1 | 40.9 |

| isomer | energy |
|---|---|
| CC(O)CCc1ccccc1 | 0.0 |
| C[C@@]1(O)CC[C@@H]2C=CC=C[C@H]21 | 21.9 |
| C[C@@H]1CC[C@]2(C=CC=CC2)O1 | 23.9 |
| C[C@@H]1CC[C@@H]2C=CC=C[C@H]2O1 | 24.9 |

| isomer | energy |
|---|---|
| CCSC(=O)/N=C(/C)CO | 0.0 |
| CCSC1(O)N=C(C)CO1 | 4.3 |
| CCS/C(O)=N/C(C)=C\O | 11.2 |